[R]CC(=O)ON=CC(C)=O: calculated barriers against R (gas phase, electronic energies; lowest routes found; ±0.8 kcal/mol)

R = methylthio: CSCC(=O)O/N=C/C(C)=O → CC(=O)C#N.CSCC(=O)O

barrier, kcal/mol
CSCC(=O)O/N=C/C(C)=O → CC(=O)C#N.CSCC(=O)O: 35
CC(=O)/C=N/OC(=O)CC#N → CC(=O)C#N.N#CCC(=O)O: 36
CC(=O)/C=N/OC(=O)CC1CO1 → CC(=O)C#N.O=C(O)CC1CO1: 36
C=CCC(=O)O/N=C/C(C)=O → C=CCC(=O)O.CC(=O)C#N: 37
CC(=O)/C=N/OC(=O)Cc1ccc(C)cc1 → CC(=O)C#N.Cc1ccc(CC(=O)O)cc1: 37
CC(=O)/C=N/OC(=O)Cc1ccc(N)cc1 → CC(=O)C#N.Nc1ccc(CC(=O)O)cc1: 37
COCC(=O)O/N=C/C(C)=O → CC(=O)C#N.COCC(=O)O: 38